Calculated reactions (electronic energies, gas phase; closed-shell steps only; from a machine-learned potential)

{"reactant": "C=C1NN=C(N)C(C)P1C", "reactions_kcal_mol": [{"product": "C=C1NNC(=N)C(C)P1C", "barrier": 49, "error": 1, "type": "[1,3] hydrogen shift"}, {"product": "C=C/C(N)=N\\N/C(C)=P\\C", "barrier": 58, "error": 1}, {"product": "CP1[C-]2CCC1C(N)=N[NH2+]2", "barrier": 85, "error": 1}, {"product": "C=C(NN=C=N)P(C)CC", "barrier": 103, "error": 1}]}

* * *

{"reactant": "N=C1BSC1", "reactions_kcal_mol": [{"product": "B1NC12CS2", "barrier": 41, "error": 1}, {"product": "C=C1NBS1", "barrier": 53, "error": 1}, {"product": "N=C1[BH2-][S+]=C1", "barrier": 67, "error": 1, "type": "hydrogen shift"}, {"product": "B=S.C=C=N", "barrier": 80, "error": 2, "type": "retro-[2+2] cycloaddition"}]}

* * *

{"reactant": "CC(S)=C=C(Cl)C(C)(C)O", "reactions_kcal_mol": [{"product": "CC(=S)C#CC(C)(C)O.Cl", "barrier": 31, "error": 1, "type": "loss of hydrogen chloride"}, {"product": "CC(=S)/C=C(\\Cl)C(C)(C)O", "barrier": 41, "error": 1, "type": "[1,3] hydrogen shift"}, {"product": "C=C(S)C#CC(C)(C)O.Cl", "barrier": 46, "error": 1, "type": "loss of hydrogen chloride"}, {"product": "CC(C)=O.CC(S)C#CCl", "barrier": 53, "error": 1, "type": "loss of acetone"}, {"product": "C=C(C)O.CC(S)C#CCl", "barrier": 68, "error": 1}, {"product": "C=C(C)C(Cl)=C=C(C)S.O", "barrier": 72, "error": 1, "type": "loss of water"}, {"product": "CC(S)C1=C(Cl)C(C)(C)O1", "barrier": 81, "error": 1}, {"product": "CC(C)=O.CC(S)=C=CCl", "barrier": 81, "error": 1, "type": "loss of acetone"}]}